Isomers, calculated energies in kcal/mol (electronic energies, gas phase; best shapes found)

CSC1COCCC1=O < CS/C=C\CCOC=O < CS/C=C1\CCOCO1 < CSC#CCCOCO < CSC=C=CCOCO
0.0, 3.5 ± 0.6, 16.3 ± 0.6, 40.8 ± 0.6, 43.2 ± 0.6

CC(=O)CCC=O < C=COC(C)C=O < C[C@@]12COC[C@@H]1O2 < C=COC(=C)CO < C=COC1(C)CO1
0.0, 24.3 ± 0.3, 27.8 ± 0.3, 34.5 ± 0.3, 41.1 ± 0.3